[4+2] cycloaddition, calculated (gas phase, no zero-point energy; relative to separate molecules)

(barrier, reaction energy; kcal/mol)
COCN1C=CS1.S=C1C=N1 | COCN1S[C@@H]2[C@@H]3N=C3S[C@@H]21 | 1.3 ± 0.8 | -23.3 ± 0.8
C=C(C)SCBr.C=NC(=S)C=N | CC1(SCBr)CCN=C(C=N)S1 | 11.6 ± 0.8 | -42.8 ± 0.8
FC1=C2CN2C=C1.S=C1CN1 | FC1=C[C@@H]2N3C[C@]13S[C@@]21CN1 | 15.1 ± 0.8 | 0.1 ± 0.8
C#Cc1nc(O)co1.C/C=C1\SC1F | C#C[C@@]12N=C(O)[C@@H](O1)[C@@]1(S[C@@H]1F)[C@H]2C | 19.4 ± 1.0 | -27.1 ± 1.0
C#C[C@@H]1O[C@H]1O.C=C=NN=C=O | C=C1C=C([C@@H]2O[C@H]2O)C(=O)N=N1 | 23.3 ± 0.8 | -64.8 ± 0.8
Br[C@@]12C=C[C@@H]1S2.C=C=CC(=O)Cl | C=C1C=C(Cl)O[C@H]2[C@@H]1[C@@]1(Br)S[C@@H]21 | 23.6 ± 0.9 | -49.9 ± 0.9
C=C(Cl)C1=CC1.N#CNC=C=N | N=C=CNC1=NCC(Cl)=C2CC12 | 25.1 ± 0.8 | -38.3 ± 0.9
C/N=C(\N)CCl.C1=CCSC=C1 | CN1[C@@H]2C=C[C@@H](CS2)[C@@]1(N)CCl | 35.9 ± 0.9 | -13.7 ± 0.8
C=C1N=N1.S/C=N\CCCl | SC1N(CCCl)CC2=NN21 | 39.5 ± 2.1 | -9.9 ± 0.8
C/N=C(\N)CCl.C1=CCSC=C1 | CN1[C@@H]2C=C[C@@H](CS2)[C@]1(N)CCl | 41.1 ± 0.8 | -16.1 ± 0.9